Computed reactant, transition state and product (electronic energies, gas phase; ±0.7 kcal/mol)

C=C=C(CNC=O)C(F)F → C=C(OC=N)C(=C)C(F)F ([3,3] sigmatropic shift)

17
reactant, positions in Å
C -1.647 2.229 0.267
C -0.948 1.236 -0.208
C -0.240 0.239 -0.678
C 1.165 -0.068 -0.212
N 1.218 -1.190 0.703
C 1.027 -1.011 2.034
O 0.917 0.069 2.574
C -0.832 -0.646 -1.724
F -0.092 -0.583 -2.867
F -0.780 -1.953 -1.325
H -1.616 3.203 -0.201
H -2.256 2.099 1.151
H 1.795 -0.289 -1.071
H 1.566 0.796 0.309
H 1.132 -2.121 0.336
H 1.006 -1.960 2.588
H -1.863 -0.404 -1.968

17
transition state, 41.0 kcal/mol above the reactant
C -1.368 1.885 0.875
C -0.582 0.879 0.510
C -0.127 0.405 -0.780
C 1.257 0.144 -0.811
N 1.592 -0.945 0.561
C 0.705 -0.910 1.491
O -0.186 0.032 1.643
C -1.016 -0.560 -1.441
F -0.606 -0.831 -2.714
F -1.020 -1.826 -0.820
H -1.706 2.572 0.117
H -1.682 2.016 1.900
H 1.635 -0.434 -1.647
H 1.924 0.937 -0.500
H 2.154 -1.786 0.541
H 0.637 -1.683 2.249
H -2.059 -0.252 -1.466

17
product, 6.7 kcal/mol relative to the reactant
C -0.437 1.932 0.894
C -0.391 0.666 0.493
C -0.133 0.218 -0.886
C 0.814 0.758 -1.651
N 1.468 -0.953 1.485
C 0.262 -1.169 1.777
O -0.740 -0.341 1.395
C -1.029 -0.873 -1.404
F -0.962 -0.957 -2.755
F -0.634 -2.083 -0.919
H -0.292 2.729 0.183
H -0.627 2.171 1.928
H 0.934 0.461 -2.681
H 1.487 1.498 -1.244
H 2.052 -1.688 1.864
H -0.148 -1.990 2.357
H -2.073 -0.736 -1.125

Bond lengths, start to saddle to product (Å; atoms in order): C4–N5 1.45, 1.78, 3.63; C2–O7 3.55, 1.47, 1.40


N[C@@]1(Cl)C[C@H]2O[C@H]21 → Cl.N=C1C[C@H]2O[C@@H]12 (loss of hydrogen chloride)

13
reactant, positions in Å
N -0.407 -1.745 -0.067
C -0.467 -0.356 -0.263
Cl -1.885 0.184 -1.306
C -0.382 0.560 0.990
C 0.806 1.252 0.323
O 1.797 0.237 0.130
C 0.763 0.353 -0.837
H -0.411 -2.253 -0.942
H -1.168 -2.077 0.508
H -0.127 0.041 1.910
H -1.264 1.179 1.113
H 1.145 2.271 0.404
H 1.029 0.490 -1.873

13
transition state, 27.6 kcal/mol above the reactant
N -0.869 -1.530 -0.375
C -0.023 -0.660 0.033
Cl -2.293 0.865 -1.124
C -0.098 0.315 1.179
C 0.874 1.133 0.323
O 2.066 0.376 0.269
C 1.051 0.040 -0.683
H -0.858 -1.812 -1.345
H -1.780 -1.552 0.067
H 0.319 -0.003 2.130
H -1.111 0.710 1.239
H 0.882 2.189 0.111
H 1.270 0.066 -1.736

13
product, 9.0 kcal/mol relative to the reactant
N -0.857 -1.318 -0.658
C -0.033 -0.425 -0.313
Cl -3.361 -1.118 1.151
C -0.143 0.681 0.739
C 1.171 1.219 0.166
O 2.128 0.180 0.334
C 1.274 0.120 -0.821
H -0.544 -1.845 -1.469
H -2.358 -1.329 0.329
H -0.107 0.381 1.782
H -1.014 1.305 0.550
H 1.532 2.231 0.089
H 1.742 0.056 -1.790

Bond lengths, start to saddle to product (Å; atoms in order): N1–H9 1.01, 1.01, 1.80; C2–Cl3 1.84, 2.97, 3.70; Cl3–H9 2.99, 2.74, 1.31


CCCC(NO)POC → CCCC=N.COPO

23
reactant, positions in Å
C 0.969 -0.807 -2.681
C 0.757 -0.250 -1.280
C -0.010 -1.224 -0.395
C -0.148 -0.768 1.056
N -0.834 -1.736 1.911
O -2.195 -1.823 1.425
P -1.024 0.864 1.198
O 0.316 1.825 1.190
C 0.221 3.070 0.509
H 1.535 -0.118 -3.305
H 0.014 -0.999 -3.171
H 1.516 -1.750 -2.642
H 1.719 -0.017 -0.819
H 0.210 0.694 -1.343
H 0.507 -2.191 -0.402
H -1.006 -1.393 -0.808
H 0.841 -0.623 1.499
H -0.455 -2.655 1.696
H -2.704 -1.746 2.234
H -1.215 0.747 2.597
H -0.590 3.060 -0.221
H 1.165 3.242 -0.005
H 0.048 3.876 1.220

23
transition state, 41.8 kcal/mol above the reactant
C 1.303 -0.710 -2.626
C 1.042 -0.241 -1.202
C 0.210 -1.246 -0.419
C 0.018 -0.899 1.042
N -0.730 -1.740 1.830
O -2.743 -1.003 1.685
P -1.173 0.604 1.389
O -0.265 1.985 1.474
C -0.128 2.796 0.316
H 1.891 0.018 -3.182
H 0.366 -0.863 -3.160
H 1.845 -1.654 -2.630
H 1.991 -0.075 -0.686
H 0.525 0.719 -1.225
H 0.698 -2.225 -0.465
H -0.775 -1.358 -0.878
H 0.908 -0.543 1.566
H -1.254 -2.384 1.239
H -2.699 -1.408 2.558
H -1.117 0.462 2.776
H -0.824 2.487 -0.468
H 0.891 2.731 -0.063
H -0.341 3.826 0.592

23
product, -43.8 kcal/mol relative to the reactant
C 1.612 -1.305 -2.650
C 1.510 -0.996 -1.164
C 0.929 -2.169 -0.375
C 0.897 -1.890 1.096
N -0.130 -1.778 1.839
O -2.256 0.429 0.933
P -0.954 1.353 1.295
O -1.590 2.800 1.703
C -1.800 3.727 0.642
H 2.001 -0.454 -3.206
H 0.634 -1.555 -3.061
H 2.272 -2.155 -2.826
H 2.498 -0.750 -0.767
H 0.883 -0.118 -1.002
H 1.542 -3.057 -0.553
H -0.082 -2.392 -0.724
H 1.867 -1.741 1.573
H -0.976 -1.917 1.283
H -2.885 0.358 1.657
H -0.774 0.970 2.641
H -2.778 3.569 0.188
H -1.028 3.622 -0.124
H -1.754 4.726 1.065

Changing bonds at start, saddle and product (Å; atoms numbered as listed): C4–P7 1.86, 1.95, 3.74; N5–O6 1.45, 2.15, 3.20; O6–P7 2.94, 2.27, 1.64